Calculated reactions, lowest barriers found (electronic energies, gas phase; products apart; closed-shell steps only; machine-learned potential)

Reactant: CN[C@@H]1[C@@H]2P[C@]12O
Product: CN/C=C(/O)C=P
Reaction energy: -104 ± 2 kJ/mol
Barrier: 124 ± 2 kJ/mol

Reactant: CN[C@@H]1[C@@H]2P[C@]12O
Product: CN/C=C\[PH]#CO
Reaction energy: 69 ± 2 kJ/mol
Barrier: 125 ± 2 kJ/mol

Reactant: CN[C@@H]1[C@@H]2P[C@]12O
Product: CNC1PC=C1O
Reaction energy: -111 ± 2 kJ/mol
Barrier: 139 ± 3 kJ/mol

Reactant: CN[C@@H]1[C@@H]2P[C@]12O
Product: CN/C=C/C(O)=P
Reaction energy: -141 ± 2 kJ/mol
Barrier: 143 ± 2 kJ/mol

Reactant: CN[C@@H]1[C@@H]2P[C@]12O
Product: CNC1CPC1=O
Reaction energy: -146 ± 2 kJ/mol
Barrier: 292 ± 2 kJ/mol

Reactant: CN[C@@H]1[C@@H]2P[C@]12O
Product: CNCC1PC1=O
Reaction energy: -74 ± 2 kJ/mol
Barrier: 304 ± 2 kJ/mol

Reactant: NCC1=NC(O)[SiH2]C1=O
Product: NCC(/N=C/O)=C1\O[SiH2]1
Reaction energy: 26 ± 3 kJ/mol
Barrier: 185 ± 9 kJ/mol

Reactant: NCC1=NC(O)[SiH2]C1=O
Product: N=C(CN)C(=O)[SiH2]C=O
Reaction energy: 21 ± 3 kJ/mol
Barrier: 189 ± 3 kJ/mol

Reactant: NCC1=NC(O)[SiH2]C1=O
Product: N/C=C1/NC(O)[SiH2]C1=O
Reaction energy: -17 ± 3 kJ/mol
Barrier: 281 ± 3 kJ/mol

Reactant: NCC1=NC(O)[SiH2]C1=O
Product: NCC1=C(O)[SiH2]C(O)=N1
Reaction energy: -47 ± 3 kJ/mol
Barrier: 326 ± 3 kJ/mol

Reactant: CN1CC(=S)C(C)(Cl)C1
Product: CN1C[C@@](C)(Cl)[C@H]2S[C@H]21
Reaction energy: -25 ± 3 kJ/mol
Barrier: 159 ± 3 kJ/mol

Reactant: CN1CC(=S)C(C)(Cl)C1
Product: C=NCC(C)(Cl)C(=C)S
Reaction energy: 46 ± 3 kJ/mol
Barrier: 224 ± 3 kJ/mol

Reactant: CN1CC(=S)C(C)(Cl)C1
Product: CC1=CN(C)CC1=S.Cl
Reaction energy: 3 ± 3 kJ/mol
Barrier: 226 ± 3 kJ/mol

Reactant: CN1CC(=S)C(C)(Cl)C1
Product: C=C1CN(C)CC1=S.Cl
Reaction energy: 70 ± 3 kJ/mol
Barrier: 230 ± 3 kJ/mol

Reactant: CN1CC(=S)C(C)(Cl)C1
Product: CC1=C(S)CN(C)C1Cl
Reaction energy: -27 ± 3 kJ/mol
Barrier: 284 ± 3 kJ/mol

Reactant: CN1CC(=S)C(C)(Cl)C1
Product: CC(Cl)CN1C[C]SC1
Reaction energy: 176 ± 3 kJ/mol
Barrier: 432 ± 3 kJ/mol

Reactant: CC[C@@H]1SC=C[C@H]1CC
Product: C=C.CCC1C=CCS1
Reaction energy: 117 ± 3 kJ/mol
Barrier: 265 ± 3 kJ/mol

Reactant: CC[C@@H]1SC=C[C@H]1CC
Product: C/C=C/C(CC)CC=S
Reaction energy: 88 ± 3 kJ/mol
Barrier: 289 ± 9 kJ/mol

Reactant: CC[C@@H]1SC=C[C@H]1CC
Product: C/C=C\C(CC)CC=S
Reaction energy: 88 ± 3 kJ/mol
Barrier: 297 ± 9 kJ/mol

Reactant: CC[C@@H]1SC=C[C@H]1CC
Product: CCC/C(=C\C=S)CC
Reaction energy: 56 ± 3 kJ/mol
Barrier: 301 ± 3 kJ/mol

Reactant: CC[C@@H]1SC=C[C@H]1CC
Product: CCC(/C=C\C=S)CC
Reaction energy: 73 ± 3 kJ/mol
Barrier: 320 ± 3 kJ/mol

Reactant: CC[C@@H]1SC=C[C@H]1CC
Product: CC/C=C(/CC)CC=S
Reaction energy: 81 ± 3 kJ/mol
Barrier: 329 ± 3 kJ/mol